Computed reactions, easiest found (gas phase, electronic energies; reactants and products apart; closed-shell steps only; machine-learned potential, ±0.8 kcal/mol)

product, barrier, reaction energy (kcal/mol)

CC#CC1CS1.O=CCC(O)F
C=C=C([C@H]1CS1)[C@H](O)C[C@@H](O)F	27.9	-16.3
C/C=C(/O[C@H](F)CC=O)[C@@H]1CS1	56.5	-23.2
C/C(=C\[C@H]1CS1)O[C@H](F)CC=O	58.3	-27.6
C/C=C(/O[C@H](F)CC=O)[C@H]1CS1	69.1	-24.3

* * *

CCCS[C@H](N=C=O)[C@H](C)O
CCCS/C=C(\C)O.N#CO	55.7	38.2
CC(O)/C=N/C=O.CCC=S	58.3	37.4
CCCS/C=C(\C)O.N=C=O	62.4	13.6
CCCS[C@@H]1NC(=O)O[C@H]1C	64.0	-15.5
CC=O.CCCS/C=N\C=O	69.8	30.1
C=CC.C[C@H](O)[C@H](S)N=C=O	75.0	24.0
C=CO.CCCS/C=N/C=O	76.2	36.5
CC=O.CCCSCN=C=O	93.8	17.1

* * *

O=C(F)CC=S.OC1=C2OC12
O=C(F)C[C@H]1S[C@@]12OC=C2O	-4.6	-81.1
O=C1[C@H]2O[C@@]12[C@](O)(F)CC=S	1.1	-37.0